Computed barriers and reaction energies (electronic energies, gas phase; products apart; closed-shell steps only)

CS(=O)([N:1]1C[CH:2]1[CH:4]1CCC1)=[O:3] → CS(=O)(=[N:1]C[CH:2]=[C:4]1CCC1)[OH:3] (rearrangement): broken N1–C2, C4–H5; formed O3–H5; barrier 197 ± 4 kJ/mol; ΔE 72 ± 3 kJ/mol

CS(=O)([N:2]1C(C2CCC2)[CH2:1]1)=[O:3] → CS1(=O)=[N:2]C(C2CCC2)[CH2:1][O:3]1 ([1,3] shift of a group): broken C1–N2; formed C1–O3; barrier 231 ± 3 kJ/mol; ΔE 40 ± 3 kJ/mol

O=S(=O)([N:1]1CC1C1CCC1)[CH3:2] → O=S([O-])([NH+:1]1CC1C1CCC1)=[CH2:2] ([1,3] hydrogen shift): broken C2–H3; formed N1–H3; barrier 250 ± 3 kJ/mol; ΔE 150 ± 3 kJ/mol

CS(=O)(=O)[N:2]1[CH2:1][CH:3]1C1CCC1 → CS(=O)(=O)/[N:2]=[CH:1]/[CH2:3]C1CCC1 (rearrangement): broken C1–H4, N2–C3; formed C3–H4; barrier 262 ± 9 kJ/mol; ΔE -54 ± 3 kJ/mol

CS(=O)(=O)N1CC1[CH:1]1[CH2:2][CH2:3][CH2:4]1 → CS(=O)(=O)N1CC1[CH:1]=[CH2:4].[CH2:2]=[CH2:3] (retro-[2+2] cycloaddition): broken C1–C2, C3–C4; barrier 273 ± 9 kJ/mol; ΔE 97 ± 3 kJ/mol

O=S(N1CC1C1CCC1)([CH3:1])=[O:2] → O=S(N1CC1C1CCC1)(=[CH2:1])[OH:2] ([1,3] hydrogen shift): broken C1–H3; formed O2–H3; barrier 278 ± 3 kJ/mol; ΔE 200 ± 3 kJ/mol

C=C(C)[CH:2]1N(C=O)[CH2:1]1 → C=C(C)[CH-:2][N+](C=O)=[CH2:1] (ring opening): broken C1–C2; barrier 138 ± 3 kJ/mol; ΔE 90 ± 2 kJ/mol

C=C(C)[CH:3]1[CH2:1][N:2]1C=[O:4] → C=C(C)/[CH:3]=[CH:1]/[N:2]=C\[OH:4] (rearrangement): broken C1–H5, N2–C3; formed O4–H5; barrier 189 ± 2 kJ/mol; ΔE -45 ± 2 kJ/mol

C=C(C)[CH:2]1C[N:1]1[CH:3]=O → C=C(C)[CH2:2]C[N:1]=[C:3]=O (rearrangement): broken N1–C2, C3–H4; formed C2–H4; barrier 231 ± 9 kJ/mol; ΔE -118 ± 2 kJ/mol

C=C(C)C1[CH2:1][N:2]1[CH:3]=O → C=C(C)C([CH3:1])[N:2]=[C:3]=O (rearrangement): broken C1–N2, C3–H4; formed C1–H4; barrier 259 ± 2 kJ/mol; ΔE -121 ± 2 kJ/mol

CS[N:2]1[CH2:1][CH:3]1C(C)=[O:4] → CS/[N:2]=[CH:1]/[CH:3]=C(/C)[OH:4] (rearrangement): broken C1–H5, N2–C3; formed O4–H5; barrier 184 ± 9 kJ/mol; ΔE -93 ± 2 kJ/mol

CS[N:2]1[CH2:1][CH:3]1C(C)=O → CS/[N:2]=[C:3](\C(C)=O)[CH3:1] (rearrangement): broken C1–N2, C3–H4; formed C1–H4; barrier 238 ± 9 kJ/mol; ΔE -86 ± 2 kJ/mol

CSN1CC1C([CH3:1])=[O:2] → CSN1CC1C(=[CH2:1])[OH:2] ([1,3] hydrogen shift): broken C1–H3; formed O2–H3; barrier 288 ± 2 kJ/mol; ΔE 38 ± 2 kJ/mol

CSN1C[CH:1]1C(C)=[O:2] → CSN1C/[C:1]1=C(/C)[OH:2] ([1,3] hydrogen shift): broken C1–H3; formed O2–H3; barrier 293 ± 2 kJ/mol; ΔE 88 ± 2 kJ/mol

CS(=O)([N:1]1C[CH:2]1[CH:4](C)C)=[O:3] → CS(=O)(=[N:1]C[CH:2]=[C:4](C)C)[OH:3] (rearrangement): broken N1–C2, C4–H5; formed O3–H5; barrier 202 ± 3 kJ/mol; ΔE 69 ± 3 kJ/mol

CC(C)C1[CH2:1][N:2]1S(C)(=O)=[O:3] → CC(C)C1[CH2:1][O:3]S(C)(=O)=[N:2]1 ([1,3] shift of a group): broken C1–N2; formed C1–O3; barrier 233 ± 3 kJ/mol; ΔE 43 ± 3 kJ/mol

CS(=O)(=O)[N:1]1C[CH:2]1[CH:3](C)C → CS(=O)(=O)[NH:1]C[CH:2]=[C:3](C)C (rearrangement): broken N1–C2, C3–H4; formed N1–H4; barrier 254 ± 3 kJ/mol; ΔE -38 ± 3 kJ/mol

CC(C)C1CN1S(=O)([CH3:1])=[O:2] → CC(C)C1CN1S(=O)(=[CH2:1])[OH:2] ([1,3] hydrogen shift): broken C1–H3; formed O2–H3; barrier 280 ± 3 kJ/mol; ΔE 205 ± 3 kJ/mol

COC[N:2]1[CH2:1][CH:3]1[Si:4](C)(C)C → COC/[N:2]=[CH:3]\[CH2:1][Si:4](C)(C)C (rearrangement): broken C1–N2, C3–Si4; formed C1–Si4; barrier 246 ± 9 kJ/mol; ΔE -71 ± 3 kJ/mol

COC[N:2]1C([Si](C)(C)C)[CH2:1]1 → COC[NH+:2]1C([Si](C)(C)C)[CH-:1]1 ([1,2] hydrogen shift): broken C1–H3; formed N2–H3; barrier 294 ± 3 kJ/mol; ΔE 217 ± 3 kJ/mol

C[Si](C)(C)C1CN1[CH2:1][O:2][CH3:3] → C[Si](C)(C)C1CN1[CH:1]=[O:2].[CH4:3] (loss of methane): broken C1–H4, O2–C3; formed C3–H4; barrier 378 ± 9 kJ/mol; ΔE -40 ± 3 kJ/mol

COc1ccc([CH:3]2[CH2:1][N:2]2SC)cc1 → COc1ccc(/[C:3]([CH3:1])=[N:2]\SC)cc1 (rearrangement): broken C1–N2, C3–H4; formed C1–H4; barrier 219 ± 9 kJ/mol; ΔE -98 ± 4 kJ/mol